Calculated reactions (gas phase, no zero-point energy; relative to separate molecules; closed-shell steps only; machine-learned potential)

reactant: CC(=O)O.COC(=O)/C=C/CC(C)=O
product: COC(=O)/C=C/CC(C)(O)OC(C)=O
barrier: 33 ± 2 kJ/mol

reactant: C=CC(=O)OC.O=P(O)(O)O
product: COC(=O)CCOP(=O)(O)O
barrier: 107 ± 3 kJ/mol

reactant: C=CC(=O)OC.O=P(O)(O)O
product: COC(=O)C(C)OP(=O)(O)O
barrier: 207 ± 3 kJ/mol

reactant: C=CC(=O)OC.O=P(O)(O)O
product: C=C=C(OC)OP(O)(O)(O)O
barrier: 219 ± 3 kJ/mol

reactant: COC(=O)/C=C\S.FB(F)F
product: COB(F)F.O=C(F)/C=C\S
barrier: 140 ± 3 kJ/mol

reactant: COC(=O)/C=C\S.FB(F)F
product: C[O+](C(O)=C=CS)[B-](F)(F)F
barrier: 309 ± 3 kJ/mol

reactant: COC(=O)/C=C\S.FB(F)F
product: C[O+]([C@@H]1O[C@H]1C=S)[B-](F)(F)F
barrier: 322 ± 9 kJ/mol

reactant: COC(=O)/C=C/N(C)C.S
product: COC(=O)CC(S)N(C)C
barrier: 114 ± 3 kJ/mol

reactant: COC(=O)/C=C/N(C)C.S
product: CN(C)/C=C/C(=O)S.CO
barrier: 190 ± 3 kJ/mol

reactant: C#C/C=C/C(=O)OC.C=[O+][O-]
product: C#C[C@@H]1OOC[C@H]1C(=O)OC
barrier: -8 ± 2 kJ/mol

reactant: C#C/C=C/C(=O)OC.C=[O+][O-]
product: COC(=O)/C=C/C1=CCOO1
barrier: 6 ± 2 kJ/mol

reactant: C#C/C=C/C(=O)OC.C=[O+][O-]
product: COC(=O)/C=C/C1=COOC1
barrier: 8 ± 2 kJ/mol

reactant: CC(=N)/C(C)=C/N1OO1.CNC(=O)SN
product: C/N=C(\O[C@@H]([C@@H](C)C(C)=N)N1OO1)SN
barrier: 259 ± 4 kJ/mol